Calculated reactions, lowest barriers found (gas phase, no zero-point energy; products apart; machine-learned potential, ±0.4 kcal/mol)

reactant: [BH3-][OH+]CCCO
product: BOCCCO.[H][H]
reaction energy: -8.3 kcal/mol
barrier: 30.8 kcal/mol

reactant: [BH3-][OH+]CCCO
product: BO.CCCO
reaction energy: -30.6 kcal/mol
barrier: 61.4 kcal/mol

reactant: [BH3-][OH+]CCCO
product: C=CCO.[BH3-][OH2+]
reaction energy: +23.0 kcal/mol
barrier: 68.2 kcal/mol

reactant: [BH3-][OH+]CCCO
product: C=O.[BH3-][OH+]CC
reaction energy: +23.2 kcal/mol
barrier: 101.2 kcal/mol